Isomers by computed energy, kJ/mol (gas phase, electronic energies; best shapes found; from a machine-learned potential, ±3 kJ/mol)

| isomer | energy |
|---|---|
| C/C(O)=C/C(=S)Br | 0 |
| CC(=O)/C=C(\S)Br | 23 |
| CC(O)=C=C(S)Br | 140 |

| isomer | energy |
|---|---|
| CCCC1(C)CSNO1 | 0 |
| CCC/C(C)=C\SNO | 41 |
| CCCC(C)/C=[S+]\N[O-] | 161 |

| isomer | energy |
|---|---|
| C=CCC(C=N)CN | 0 |
| C=CC/N=C/CCN | 19 |
| N=CC(CN)C1CC1 | 22 |
| C=CCN/C=C/CN | 36 |
| C=CCNC1CCN1 | 68 |

| isomer | energy |
|---|---|
| C[C@@H]1CN=C[C@@H]1[SiH3] | 0 |
| C=CCC([SiH3])C=N | 70 |
| C=CC/N=C/C[SiH3] | 77 |
| C=CCN/C=C/[SiH3] | 78 |

| isomer | energy |
|---|---|
| C/C(=C\C(P)=S)COC(N)=O | 0 |
| C/C(CO)=C(/C(N)=O)C(P)=S | 22 |
| CC1=C(C(=P)S)C(N)(O)OC1 | 44 |
| CC1=C(C(P)=S)C(N)(O)OC1 | 46 |
| C/C(CO)=C(/C(=N)O)C(P)=S | 92 |

| isomer | energy |
|---|---|
| C=C(C)C(=N)/C=C\C=O | 0 |
| C=C(C)C1=NOC=CC1 | 110 |
| C=C(C)[C@@H]1C=C[C@@H]2ON21 | 184 |
| C=C1CC2CCC1=NO2 | 293 |
| C=C(C)C1=CC=C[OH+][N-]1 | 319 |